Calculated reaction path (gas phase, electronic energies; ±0.5 kcal/mol)

C[C@H]1C(=O)[C@@H](F)N[C@H]1C → C[C@H]1C(=O)C=N[C@H]1C.F (loss of hydrogen fluoride)

Reactant (Å):
C 0.933 -1.361 0.629
C 0.845 0.154 0.523
N -0.026 0.775 1.534
C -1.368 0.713 1.137
F -1.978 -0.538 1.398
C -1.267 0.827 -0.387
O -2.198 0.999 -1.127
C 0.193 0.661 -0.773
C 0.381 -0.158 -2.037
H 1.645 -1.758 -0.095
H -0.037 -1.827 0.461
H 1.273 -1.646 1.625
H 1.843 0.579 0.635
H 0.159 0.525 2.493
H -2.007 1.451 1.611
H 0.555 1.679 -0.943
H 1.433 -0.212 -2.313
H 0.005 -1.171 -1.911
H -0.169 0.303 -2.854

Transition state (Å), 41.9 kcal/mol above it:
C 0.983 -1.291 0.597
C 0.846 0.216 0.455
N -0.119 0.684 1.470
C -1.291 0.954 1.017
F -1.675 -0.825 2.310
C -1.239 0.965 -0.482
O -2.174 1.141 -1.216
C 0.212 0.705 -0.858
C 0.350 -0.189 -2.077
H 1.663 -1.675 -0.160
H 0.009 -1.768 0.515
H 1.383 -1.537 1.579
H 1.801 0.705 0.643
H -0.165 0.262 2.410
H -2.130 1.175 1.652
H 0.622 1.693 -1.089
H 1.396 -0.309 -2.355
H -0.077 -1.172 -1.895
H -0.181 0.261 -2.914

Product (Å), at -2.9 kcal/mol:
C 0.833 -1.384 0.436
C 0.646 0.123 0.384
N -0.367 0.483 1.404
C -1.421 0.943 0.857
F 0.227 -0.179 3.899
C -1.316 1.024 -0.635
O -2.207 1.288 -1.402
C 0.129 0.687 -0.952
C 0.276 -0.163 -2.202
H 1.614 -1.697 -0.255
H -0.091 -1.899 0.173
H 1.115 -1.685 1.443
H 1.576 0.603 0.688
H -0.028 0.094 3.030
H -2.301 1.217 1.423
H 0.610 1.655 -1.122
H 1.323 -0.327 -2.445
H -0.203 -1.132 -2.080
H -0.200 0.341 -3.041

Changing bonds at start, saddle and product (Å; atoms numbered as listed): N3-H14 1.01, 1.03, 1.71; C4-F5 1.42, 2.23, 3.64; F5-H14 2.63, 1.86, 0.95


OB(O)C[OH2+] → O.OB1C[OH+]1 (loss of water)

Reactant (Å):
C -0.366 -0.018 -0.913
O -1.170 -1.156 -0.327
B 0.446 0.584 0.323
O 1.150 1.694 0.128
O 0.280 -0.199 1.430
H -1.101 0.647 -1.351
H 0.271 -0.440 -1.685
H -1.167 -1.969 -0.853
H -0.829 -1.309 0.587
H 1.659 2.068 0.849
H 0.705 0.030 2.259

Transition state (Å), 52.4 kcal/mol above it:
C 0.078 0.241 -0.921
O -1.412 -1.806 -0.147
B 0.876 1.076 0.118
O 1.419 2.268 0.060
O 0.659 0.108 1.061
H -0.979 0.416 -1.096
H 0.455 -0.680 -1.350
H -2.159 -2.206 -0.601
H -1.198 -2.430 0.551
H 1.845 2.636 0.841
H 0.296 0.309 1.933

Product (Å), at 31.7 kcal/mol:
C 0.119 -0.241 -1.543
O -1.191 -0.635 1.777
B 0.869 0.780 -0.729
O 1.473 1.914 -0.532
O 0.496 -0.379 0.000
H -0.951 -0.162 -1.669
H 0.605 -1.043 -2.079
H -2.135 -0.750 1.640
H -0.945 -1.201 2.515
H 1.802 2.135 0.345
H -0.261 -0.489 0.721

Bond lengths, start to saddle to product (Å; atoms in order): C1-O2 1.51, 2.65, 3.59; C1-O5 2.44, 2.07, 1.59